Reactions found by calculation (gas phase, electronic energies; relative to the pair in contact; products in contact; ±0.6 kcal/mol)

C#CCC(C)=[NH2+:1].[CH2:2]=[NH:3]>>C#CC/C(C)=[NH+:1]/[CH2:2][NH2:3]
broken N1–H4; formed N1–C2, H4–N3
Ea = 18.7 kcal/mol; energy change -6.0 kcal/mol

C#CC[C:1]([CH3:2])=[NH2+:3].C=[NH:4]>>C#CC[C:1]#[N:3].C=[NH2+:4].[CH4:2]
broken C1–C2, N3–H5, N3–H6; formed C2–H5, N4–H6
Ea = 96.8 kcal/mol; energy change 16.1 kcal/mol